Calculated reactions, lowest barriers found (gas phase, no zero-point energy; products apart)

{
  "reactant": "C=C/C(=C/CS)C(O)O",
  "reactions_ev": [
    {
      "product": "OC(O)C1=CCC1CS",
      "barrier": 1.85,
      "reaction_energy": 0.25,
      "error": 0.03,
      "type": "ring closure (ring of 4)"
    },
    {
      "product": "C=C/C(C=O)=C/CS.O",
      "barrier": 1.88,
      "reaction_energy": 0.34,
      "error": 0.03,
      "type": "loss of water"
    },
    {
      "product": "C=CC1(C(O)O)CCS1",
      "barrier": 2.15,
      "reaction_energy": -0.17,
      "error": 0.09
    },
    {
      "product": "C=C[C@@]1(CCS)O[C@@H]1O",
      "barrier": 2.86,
      "reaction_energy": 0.48,
      "error": 0.03
    },
    {
      "product": "C[C@@H]1O[C@H](O)/C1=C\\CS",
      "barrier": 3.08,
      "reaction_energy": 0.3,
      "error": 0.03
    },
    {
      "product": "OC1OCC/C1=C/CS",
      "barrier": 3.3,
      "reaction_energy": -0.37,
      "error": 0.03
    }
  ]
}

{
  "reactant": "CCC#C[C@@H](SCC)[C@H](C)O",
  "reactions_ev": [
    {
      "product": "CC=O.CCC=C=CSCC",
      "barrier": 1.96,
      "reaction_energy": 0.75,
      "error": 0.03,
      "type": "loss of acetaldehyde"
    },
    {
      "product": "C/C=C(/C#CCC)SCC.O",
      "barrier": 2.92,
      "reaction_energy": 0.43,
      "error": 0.03,
      "type": "loss of water"
    },
    {
      "product": "CC=O.CCC#CCSCC",
      "barrier": 3.8,
      "reaction_energy": 0.7,
      "error": 0.03,
      "type": "loss of acetaldehyde"
    },
    {
      "product": "C.CCC#CC(C=O)SCC",
      "barrier": 4.05,
      "reaction_energy": 0.64,
      "error": 0.03,
      "type": "loss of methane"
    }
  ]
}